Loss of methane: 10 computed examples (electronic energies, gas phase; closed-shell steps only)

barrier in kJ/mol
C[C@@H]1NCC[C@@]1(C)O>>C.CC1NCCC1=O  388 ± 9
CCCNB(C)CC>>C.CC=BNCCC  350 ± 2
C=C[C@@]1(C[C@](C)(N)O)CCN1>>C.C=CC1(CC(N)=O)CCN1  319 ± 3
C[Si@@H](O)N[C@H](F)[Si](C)(C)N>>C.C[Si](C)(N)C(F)N[SiH]=O  273 ± 3
CN/C(C)=N/[C@@H](N)C[C@H](C)O>>C.CN/C(C)=N/C(N)CC=O  399 ± 3
CC1(F)CNCC=N1>>C.FC1=NC=CNC1  323 ± 2
CC[C@@H](C)[Si@@H](C)F>>C.CC[C@H]1C[Si@H]1F  427 ± 2
CCCC(C)(N)CN=N>>C.CCCC(=N)CN=N  369 ± 9
CC[C@@H]1CB(C)[C@H](C)C1>>C.CCC1C=CB(C)C1  350 ± 9
C[BH2-]/[NH+]=C/Cc1cccs1>>BN=CCc1cccs1.C  219 ± 3